Isomers, calculated energies in kJ/mol (electronic energies, gas phase; best shapes found; from a machine-learned potential)

isomer,energy
CC(=O)C(C)N(S)C=O,0
C=C(O)C(C)N(S)C=O,40 ± 3
C=C1O[C@H](O)N(S)[C@H]1C,72 ± 3
C=C(OC=O)C(C)NS,83 ± 3

isomer,energy
CC/N=C/C(=O)N(C)C,0
C/C=N/C=C(/O)N(C)C,78 ± 3
C=[N+](C)/C([O-])=C\NCC,192 ± 9
CCN=C=C([O-])[NH+](C)C,240 ± 3

isomer,energy
CCN(C)C(=O)/N=C\N(C)N,0
CCN(C)/C(=N/C=N/N)OC,101 ± 3
C=[N+](N)[CH-]/N=C(\O)N(C)CC,211 ± 3

isomer,energy
C/N=C(CF)/C(O)=C(\C)C=S,0
C=C(C=S)/C(O)=C(/CF)NC,45 ± 3
CN/C(CF)=C(/O)C(C)=C=S,49 ± 3

isomer,energy
COC1(Cl)CN[SiH2]O1,0
CON([SiH3])CC(=O)Cl,309 ± 2
COC1(Cl)CN([SiH3])O1,397 ± 2

isomer,energy
C/C=C(\C)CC(=O)O,0
C/C=C(/C)CC(=O)O,0
C=C(C)C(C)C(=O)O,2 ± 1
C=C(CC)CC(=O)O,6 ± 1
C=C1CC(O)(O)C1C,129 ± 1